Addition: 4 computed examples (electronic energies, gas phase; relative to separate molecules; closed-shell steps only; machine-learned potential, ±3 kJ/mol)

(barrier, reaction energy; kJ/mol)
C=C(F)NCO.O=C(Br)C#CF | C=C(F)N(CO)C(O)(Br)C#CF | 164 | -11
C/C=C(\Br)CF.C=C(C)C(O)=S | C=C(C)[C@H](O)S[C@@H](C)/C(Br)=C/F | 159 | 0
C=C(C)CS.CPNC#CN | CPNC(=C=N)C(C)(C)CS | 121 | -142
CC(C)=NC=N.CNNC=N | CNNC(N)C(C)(C)N=C=N | 198 | -63